Lowest calculated barriers found (gas phase, no zero-point energy; products apart; closed-shell steps only)

reactant: C=CC(S/C=C\COC)c1ccncc1
product: COCC(C=S)C/C=C/c1ccncc1
barrier: 128 ± 4 kJ/mol
reaction energy: -28 ± 4 kJ/mol

* * *

reactant: [O-]/C=C1/OBN=[S+]1
product: [O-]C1=COBN=[S+]1
barrier: 319 ± 2 kJ/mol
reaction energy: 85 ± 9 kJ/mol

reactant: [O-]/C=C1/OBN=[S+]1
product: O=C=C1OBNS1
barrier: 337 ± 2 kJ/mol
reaction energy: 49 ± 2 kJ/mol

reactant: [O-]/C=C1/OBN=[S+]1
product: [O-]C#C/[S+]=N\BO
barrier: 430 ± 2 kJ/mol
reaction energy: 93 ± 2 kJ/mol

reactant: [O-]/C=C1/OBN=[S+]1
product: [O-]C=C=[S+]/N=B/O
barrier: 446 ± 2 kJ/mol
reaction energy: 182 ± 2 kJ/mol

* * *

reactant: CO[C@H](N)C[C@H](N)NO
product: CO[C@H](N)C[C@H](N)[NH2+][O-]
barrier: 208 ± 3 kJ/mol
reaction energy: 59 ± 3 kJ/mol

reactant: CO[C@H](N)C[C@H](N)NO
product: COC(N)CC(=N)N.O
barrier: 258 ± 3 kJ/mol
reaction energy: -162 ± 3 kJ/mol